Calculated reaction energies (gas phase, electronic energies; reactants and products apart; ±0.03 eV)

product, reaction energy (eV)

CS/C(C)=C/S.N=C=CCCN
CSC(C)(C=S)C(=N)CCCN	-1.31  (addition)
CC/C(=C/NC)C(=O)O
CCC(=C=O)/C=N/C.O	1.65  (loss of water)
CCC(/C=N/C)C(=O)O	0.28
CC/C=C/NC.O=C=O	0.22  (loss of carbon dioxide)
S=C1OC2CP12
O=CCP=C=S	-0.39
C1=PC1.O=C=S	-0.24  (retro-[2+2] cycloaddition)